Calculated barriers (gas phase, no zero-point energy; closed-shell steps only; from a machine-learned potential)

{
 "reactant": "CCC(N)(F)P1OS1",
 "reactions_kcal_mol": [
  {
   "product": "CCC(N)(F)P(=O)=S",
   "barrier": 26.1,
   "error": 2.1,
   "type": "ring opening"
  },
  {
   "product": "CCC(=N)P1OS1.F",
   "barrier": 44.8,
   "error": 0.6,
   "type": "loss of hydrogen fluoride"
  },
  {
   "product": "C/C=C(\\N)P1OS1.F",
   "barrier": 51.5,
   "error": 0.6,
   "type": "loss of hydrogen fluoride"
  }
 ]
}

{
 "reactant": "C=C=C(C)B(C)C",
 "reactions_kcal_mol": [
  {
   "product": "CC#CCB(C)C",
   "barrier": 15.7,
   "error": 0.5,
   "type": "[1,3] shift of a group"
  },
  {
   "product": "C=CC(=C)B(C)C",
   "barrier": 70.7,
   "error": 0.5,
   "type": "[1,3] hydrogen shift"
  },
  {
   "product": "CB(C)C1=C(C)C1",
   "barrier": 89.8,
   "error": 0.5
  }
 ]
}

{
 "reactant": "CC#CC(C)[SiH2]C",
 "reactions_kcal_mol": [
  {
   "product": "C=[SiH2].CC=C=CC",
   "barrier": 60.6,
   "error": 0.5
  },
  {
   "product": "C/C=C1/[C@H](C)[Si@@H]1C",
   "barrier": 61.0,
   "error": 0.5
  },
  {
   "product": "C[SiH2]C1(C)C=C1C",
   "barrier": 73.6,
   "error": 0.5
  },
  {
   "product": "C#CC.C=C[SiH2]C",
   "barrier": 108.0,
   "error": 0.5
  }
 ]
}

{
 "reactant": "COC(=C=O)C(C)(S)CCl",
 "reactions_kcal_mol": [
  {
   "product": "CO[C@]1(C=O)S[C@]1(C)CCl",
   "barrier": 30.3,
   "error": 0.7
  },
  {
   "product": "CO[C@]1(C=O)C[C@@]1(S)CCl",
   "barrier": 51.4,
   "error": 0.7
  },
  {
   "product": "C=O.CC(S)(C#CO)CCl",
   "barrier": 68.5,
   "error": 0.7,
   "type": "loss of formaldehyde"
  }
 ]
}

{
 "reactant": "C[C@H]1OCS[C@H](Cl)N1S",
 "reactions_kcal_mol": [
  {
   "product": "C=CN(S)C(Cl)SCO",
   "barrier": 62.3,
   "error": 0.7
  }
 ]
}

{
 "reactant": "CCN(N)C(C)C(Cl)=C=O",
 "reactions_kcal_mol": [
  {
   "product": "CCN(N)C(C)=C=C=O.Cl",
   "barrier": 59.8,
   "error": 2.1,
   "type": "loss of hydrogen chloride"
  },
  {
   "product": "C/C=N/C(C)C(Cl)=C=O.N",
   "barrier": 67.7,
   "error": 2.1,
   "type": "loss of ammonia"
  },
  {
   "product": "C=C.CC(NN)C(Cl)=C=O",
   "barrier": 70.2,
   "error": 0.7,
   "type": "loss of ethylene"
  },
  {
   "product": "CC.CC(N=N)C(Cl)=C=O",
   "barrier": 117.1,
   "error": 0.7,
   "type": "loss of ethane"
  }
 ]
}